Computed barriers for different R in [R]C(=C)C with imidazole (addition) (electronic energies, gas phase; relative to separate molecules; lowest routes found; machine-learned potential, ±3 kJ/mol)

R = methylsulfinyl: C=C(C)S(C)=O.c1c[nH]cn1 → C=C(CC1CNC=N1)S(C)=O

R,barrier / kJ/mol,reaction energy / kJ/mol
amino,197,-10
trifluoromethyl,193,-6
fluoro,207,-7
methoxymethyl,203,-7
methylsulfinyl,182,-10
H,202,-9